Computed activation energies (gas phase, no zero-point energy; relative to separate molecules; ±4 kJ/mol)

Reactant: NC1=C(Cl)SN1.O/C=C1\CCN1
Product: N[C@@]1([C@]2(C=O)CCN2)NS[C@H]1Cl
Barrier: 74 kJ/mol

Reactant: NC1=C(Cl)SN1.O/C=C1\CCN1
Product: N[C@@]1([C@@H](O)C2=NCC2)NS[C@H]1Cl
Barrier: 90 kJ/mol

Reactant: NC1=C(Cl)SN1.O/C=C1\CCN1
Product: N=C1NS[C@@]1(Cl)[C@@]1(CO)CCN1
Barrier: 92 kJ/mol

Reactant: NC1=C(Cl)SN1.O/C=C1\CCN1
Product: N[C@@H]1NS[C@@]1(Cl)[C@@]1(C=O)CCN1
Barrier: 131 kJ/mol

Reactant: NC1=C(Cl)SN1.O/C=C1\CCN1
Product: NC12N=[SH]1=C2Cl.O=CC1CCN1
Barrier: 162 kJ/mol